Calculated reactions (gas phase, no zero-point energy; relative to separate molecules)

Reactant: C=[N+](C)[O-].O=C(O)CC(=O)Cl
Product: CN(CCl)OC(=O)CC(=O)O
Barrier: 9.2 ± 0.8 kcal/mol

Reactant: C=[N+](C)[O-].O=C(O)CC(=O)Cl
Product: CN1COC(Cl)(CC(=O)O)O1
Barrier: 9.3 ± 0.8 kcal/mol

Reactant: C=[N+](C)[O-].O=C(O)CC(=O)Cl
Product: C=NO.COC(=O)CC(=O)Cl
Barrier: 59.3 ± 0.8 kcal/mol

Reactant: C=[N+](C)[O-].O=C(Cl)CC(F)F
Product: CN(CCl)OC(=O)CC(F)F
Barrier: 11.7 ± 0.8 kcal/mol

Reactant: C=[N+](C)[O-].CC(=O)CC(=O)Cl
Product: CC(=O)CC1(Cl)OCN(C)O1
Barrier: 7.3 ± 0.8 kcal/mol

Reactant: C=[N+](C)[O-].CC(=O)CC(=O)Cl
Product: C=NOC(Cl)(CC(C)=O)OC
Barrier: 57.2 ± 0.8 kcal/mol

Reactant: C=[N+](C)[O-].CC(=O)CC(=O)Cl
Product: C=[N+]([O-])C(C)(CC(=O)Cl)OC
Barrier: 81.8 ± 0.8 kcal/mol

Reactant: Cc1ccc(CC(=O)Cl)cc1.O=[O+][O-]
Product: CC1=C[C@@H]2OOO[C@]2(CC(=O)Cl)C=C1
Barrier: 12.8 ± 1.0 kcal/mol

Reactant: Cc1ccc(CC(=O)Cl)cc1.O=[O+][O-]
Product: Cc1ccc(CC(=O)OOOCl)cc1
Barrier: 28.5 ± 1.0 kcal/mol

Reactant: Cc1ccc(CC(=O)Cl)cc1.O=[O+][O-]
Product: Cc1ccc(CC(=O)Cl)c(OOO)c1
Barrier: 32.5 ± 2.2 kcal/mol

Reactant: Cc1ccc(CC(=O)Cl)cc1.O=[O+][O-]
Product: Cc1ccc(CC(=O)Cl)cc1OOO
Barrier: 33.1 ± 2.2 kcal/mol